Lowest calculated barriers found (gas phase, electronic energies; relative to separate molecules; products apart, ions in contact; closed-shell steps only; from a machine-learned potential)

product, reaction energy, barrier (kcal/mol)

**C=NC1=CC/C1=C/O**
C=CC(=C=CO)N=C	8 ± 1	45 ± 1  (ring opening)
[CH]/N=C1\CC\C1=C\O	24 ± 1	61 ± 1  ([1,4] hydrogen shift)
C=NC1=C(C=O)CC1	-11 ± 1	69 ± 1  ([1,5] hydrogen shift)
O[C@@H]1CN=C2[C@H]3C[C@]213	35 ± 1	76 ± 2
C=NC1=C(CO)C=C1	35 ± 1	82 ± 1  ([1,5] hydrogen shift)

**BN[C@@H]1OCCC[C@@]1(F)NN**
BNC1OCCC/C1=N\N.F	11 ± 1	34 ± 1  (loss of hydrogen fluoride)
BNC1OCCC/C1=N/N.F	13 ± 1	50 ± 1  (loss of hydrogen fluoride)
B/N=C\C(F)(CCCO)NN	25 ± 1	67 ± 1
BNC(OCCC)/C(F)=N\N	17 ± 1	109 ± 1
B/N=C\OCCCC(F)NN	21 ± 1	116 ± 1
BNCOCCC/C(F)=N\N	17 ± 1	120 ± 1

**CCN/C=C(/N)F**
CC/N=C/[C]N.F	41 ± 1	43 ± 1  (loss of hydrogen fluoride)
CCNC=C=N.F	25 ± 1	58 ± 1  (loss of hydrogen fluoride)
C=C.N=CC(N)F	17 ± 1	61 ± 1  (loss of ethylene)
CCNCC(=N)F	-8 ± 1	66 ± 1  ([1,3] hydrogen shift)
C=C.N/C=C(/N)F	22 ± 1	78 ± 1  (loss of ethylene)
CC/N=C/C(=N)F.[H][H]	22 ± 1	90 ± 1  (loss of hydrogen)

**C1=NC2ON2S1.CCC1=NC1Br**
CCC1=C(Br)[N-]1.OC1N=C[S+]=N1	11 ± 2	23 ± 2
CC[C@@]1(N2CSN3O[C@@H]32)N=C1Br	-10 ± 1	40 ± 1  (addition)

**C=C(C)P(C)Cl.CS/C(F)=C/O**
CS[C@@](F)(C=O)C[C@H](C)P(C)Cl	-30 ± 1	28 ± 1  (addition)
CSC(F)(C=O)C(C)(C)P(C)Cl	-28 ± 1	33 ± 1  (addition)
CS/C(F)=C/OP(C)C(C)(C)Cl	-14 ± 1	46 ± 1
CC(CCS/C(F)=C/O)P(C)Cl	-22 ± 1	84 ± 1  (addition)

**O=C(OC#CF)C1=NCC1**
C=NC(=C)C(=O)OC#CF	-4 ± 1	34 ± 1  (ring opening)
C=C.N#CC(=O)OC#CF	10 ± 1	54 ± 2  (retro-[2+2] cycloaddition)

**CN1C=CNCS1**
C/N=C/C=[NH+]\C[S-]	27 ± 1	35 ± 2  (ring opening)
C/N=C/C=N.C=S	24 ± 1	40 ± 1  (retro-[4+2] cycloaddition)
C=[NH+]/C=C\N(C)[S-]	20 ± 1	47 ± 1  (ring opening)
C/N=C/CNC=S	-14 ± 1	69 ± 1

**C=C(Cl)[C@@H](NC)[C@H](C)Cl**
C=C(Cl)/C(=C/C)NC.Cl	16 ± 1	56 ± 1  (loss of hydrogen chloride)
C=CCl.CN/C=C(/C)Cl	22 ± 1	58 ± 1
C/C(Cl)=C/C(C)Cl.C=N	15 ± 1	58 ± 1
C=CC(NC)C(=C)Cl.Cl	22 ± 1	64 ± 1  (loss of hydrogen chloride)
C=C(NC)[C@H](Cl)[C@H](C)Cl	-6 ± 1	66 ± 1
C#C[C@@H](NC)[C@H](C)Cl.Cl	32 ± 1	75 ± 1  (loss of hydrogen chloride)
CN[C@H](/C=C\Cl)[C@H](C)Cl	1 ± 1	93 ± 1